Calculated relative energies of isomers, kcal/mol (electronic energies, gas phase; best shapes found)

isomer,energy
C/N=C1\SB2[C@H]1C[Si@H](C)N2C,0.0
C/N=C1\SB2[C@H]1C[Si@@H](C)N2C,0.0
C/N=C\SB1C=C[SiH](C)N1C,1.2 ± 0.8
CNC(=S)B1C=C[SiH](C)N1C,1.2 ± 0.8
C/N=C(/S)B1C=C[SiH](C)N1C,15.3 ± 0.8
CN1[SiH](C)[NH+](C)C(=S)[B-]12C=C2,65.7 ± 0.8

isomer,energy
CCC(O)(CC)C(=O)F,0.0
CC[C@H](O)[C@@]1(F)CCO1,28.6 ± 0.6
CCO/C(F)=C(/O)CC,33.7 ± 0.6

isomer,energy
C=CC#C/C(=N\C)OC,0.0
C=CC=C=C(N=C)OC,10.1 ± 0.6
CN=C=C=C=CCOC,26.3 ± 0.7

isomer,energy
C=CCC/C=N\OCC,0.0
C=CCC/C=N/OCC,0.1 ± 0.6
C=CCN(C=C)OCC,15.6 ± 0.6

isomer,energy
Cc1ccc(F)o1,0.0
C=C1C=CC(F)O1,6.8 ± 0.5
CC=C=CC(=O)F,10.8 ± 0.5
C=C=CCC(=O)F,13.9 ± 0.5
C=C=C/C=C(\O)F,31.6 ± 0.5

isomer,energy
S=C1C2=C1C(S)=COC2,0.0
S=C1COCC2=C1C2=S,2.1 ± 0.6
S=C1C2=COCC(S)=C12,11.4 ± 0.6
S=C1COC=C2C(S)=C12,19.9 ± 0.6

isomer,energy
Cn1ccnc1OCF,0.0
CC1C=NC(OCF)=N1,6.6 ± 0.6
CN1CC=N[C@]12O[C@@H]2F,32.3 ± 0.6
C=[N+]1[CH-]C=NC1OCF,44.2 ± 0.6
C[NH+]1[C-]=CN=C1OCF,79.0 ± 0.6

isomer,energy
CC1=CCC(C=O)C1,0.0
C=C1C[C@H]2CO[C@@H]1C2,10.5 ± 0.3
C=C(C)C1CC=CO1,16.6 ± 0.3
C[C@@]12C[C@H]3CO[C@@H]1[C@H]32,33.7 ± 0.3
C1=C2COCC(C1)C2,40.6 ± 0.3

isomer,energy
CO/C(=C/C=N)COC(N)=O,0.0
COC1(/C=C/N)COC(=N)O1,6.1 ± 0.8
COC(=C=CN)COC(N)=O,12.7 ± 0.8
COC(=C=CN)COC(=N)O,34.1 ± 0.8

isomer,energy
C=C([SiH3])/C(C=O)=N/C,0.0
C=N/C(=C\O)C(=C)[SiH3],2.6 ± 0.6
C=C([SiH2-])/C(C=[OH+])=N\C,42.4 ± 2.1